Easiest reactions found, calculated (gas phase, no zero-point energy; reactants and products apart; closed-shell steps only)

# C#C/C=C/C(O)B(O)O

| product | reaction energy (kcal/mol) | barrier (kcal/mol) |
|---|---|---|
| C#C[C@H]1C[C@@H](O)B(O)O1 | 2.4 ± 0.6 | 84.5 ± 0.6 |

# CC#CSCC.O=C[SiH2]Cl

| product | reaction energy (kcal/mol) | barrier (kcal/mol) |
|---|---|---|
| C=C=C(SCC)C(O)[SiH2]Cl | -20.5 ± 0.7 | 23.3 ± 0.7 |
| CCS/C=C(\C)C(=O)[SiH2]Cl | -49.1 ± 0.7 | 30.0 ± 0.7 |
| C/C=C(\SCC)[SiH](Cl)C=O | -46.3 ± 0.7 | 30.9 ± 0.7 |
| CCS[C][C@H](C)[Si@@H](Cl)C=O | -3.2 ± 0.7 | 35.4 ± 0.7 |
| C=C=C(OC[SiH2]Cl)SCC | -10.1 ± 0.7 | 38.6 ± 0.7 |

# C=CC(SC#N)[N+](=O)[O-]

| product | reaction energy (kcal/mol) | barrier (kcal/mol) |
|---|---|---|
| N#CS/C=C/CON=O | -2.1 ± 0.6 | 37.9 ± 0.6 |
| N#CS/C=C\CON=O | -2.0 ± 0.6 | 41.6 ± 0.7 |
| C=C=CSC#N.O=NO | 24.4 ± 0.6 | 58.1 ± 0.6 |
| C=C/C(SC#N)=[N+](\[O-])O | 7.2 ± 0.6 | 59.4 ± 0.6 |
| C=C/C(SC#N)=[N+](/[O-])O | 7.2 ± 0.6 | 59.6 ± 0.7 |
| C=C/C=[N+](/[O-])ON=C=S | 51.0 ± 0.6 | 64.3 ± 0.7 |
| C=CC=S.N#CON=O | 21.5 ± 0.7 | 71.7 ± 0.7 |
| C=C/C=[N+](/[O-])SN=C=O | -13.9 ± 0.6 | 72.0 ± 2.1 |
| C=CC(N=O)S(=O)C#N | 19.2 ± 0.6 | 84.3 ± 2.2 |

# CC(=O)CC(O)/C=C/CC(=O)O

| product | reaction energy (kcal/mol) | barrier (kcal/mol) |
|---|---|---|
| C=C(C)O.O=C/C=C/CC(=O)O | 23.4 ± 0.5 | 44.0 ± 0.5 |
| C=C(O)/C=C/CC(=O)O.CC=O | 23.8 ± 0.5 | 66.9 ± 0.5 |
| C=CCC(=O)O.CC(=O)CC=O | 19.1 ± 0.5 | 89.7 ± 0.5 |

# BC(=C)C(C)F.C=C1CC1=C=S

| product | reaction energy (kcal/mol) | barrier (kcal/mol) |
|---|---|---|
| C=C(B[C@]1(C)CC1=C=S)[C@@H](C)F | -45.6 ± 0.8 | -3.2 ± 0.8 |
| C=C(BCC1=C(C=S)C1)C(C)F | -32.0 ± 0.8 | 19.8 ± 0.8 |

# NC1=N[C]SC1.O=C(Cl)C#CF

| product | reaction energy (kcal/mol) | barrier (kcal/mol) |
|---|---|---|
| Cl.O=C(C#CF)NC1=N[C]SC1 | -0.2 ± 0.9 | 26.4 ± 0.9 |

# C[C@](F)(C1=N[C@H]1Cl)[C@@H](N)O

| product | reaction energy (kcal/mol) | barrier (kcal/mol) |
|---|---|---|
| C[C@@](F)(C=O)C1=N[C@H]1Cl.N | 16.7 ± 0.7 | 40.4 ± 0.7 |
| C[C@@]1(F)[C@@H](N)O[C@@]12N[C@H]2Cl | -0.3 ± 0.7 | 59.2 ± 0.7 |
| C[C@@](F)(C=N)C1=N[C@H]1Cl.O | 16.4 ± 0.7 | 61.1 ± 0.7 |
| C=C(C1=N[C@H]1Cl)[C@@H](N)O.F | 10.9 ± 0.7 | 64.4 ± 0.7 |

# C=C=C1OCS1

| product | reaction energy (kcal/mol) | barrier (kcal/mol) |
|---|---|---|
| C=C=C=S.C=O | 9.3 ± 0.5 | 37.3 ± 2.0 |
| C=C=C=O.C=S | 11.9 ± 0.5 | 45.7 ± 0.5 |
| C=C1COC1=S | -29.3 ± 0.4 | 60.8 ± 2.0 |
| C=C[C-]1OC=[S+]1 | 8.9 ± 0.4 | 72.0 ± 0.4 |

# C=CC(O)C#N

| product | reaction energy (kcal/mol) | barrier (kcal/mol) |
|---|---|---|
| C=CC=O.[C-]#[NH+] | 28.3 ± 0.4 | 57.4 ± 0.4 |
| C[C@H]1O[C@H]1C#N | 7.4 ± 0.4 | 70.3 ± 0.4 |
| C[C@H]1O[C@@H]1C#N | 7.7 ± 0.4 | 71.4 ± 0.4 |
| C=CC1(O)C=N1 | 32.5 ± 0.4 | 72.6 ± 0.5 |
| C=C=CC#N.O | 20.3 ± 0.4 | 83.1 ± 0.4 |
| C#C.N=C=CO | 68.9 ± 0.4 | 84.6 ± 0.4 |
| N=C1C=CC1O | 19.6 ± 0.4 | 102.4 ± 0.4 |

# C=CC(CN)SC#N

| product | reaction energy (kcal/mol) | barrier (kcal/mol) |
|---|---|---|
| NC/C=C/CN=C=S | -2.5 ± 0.6 | 25.3 ± 0.6 |
| C=C/C=C/N.N=C=S | 8.1 ± 0.6 | 41.8 ± 0.6 |
| C/C=C/SC#N.C=N | 23.1 ± 0.6 | 51.5 ± 0.6 |
| C=C=CCN.N=C=S | 28.0 ± 0.6 | 57.0 ± 0.6 |
| C=CC1CNC(=N)S1 | -13.7 ± 0.6 | 57.2 ± 0.6 |
| NC[C@H]1C[C@@H]1N=C=S | 2.9 ± 0.6 | 60.5 ± 0.6 |

# C=CC(SC#N)[Si](C)(C)C

| product | reaction energy (kcal/mol) | barrier (kcal/mol) |
|---|---|---|
| C[Si](C)(C)/C=C/CN=C=S | -3.1 ± 0.7 | 24.2 ± 0.7 |
| C=CC(C)[Si](C)(C)SC#N | -16.1 ± 0.7 | 58.7 ± 0.7 |
| C=CC1SC(=N)C[Si]1(C)C | -6.6 ± 0.7 | 90.1 ± 0.7 |
| C[Si]1(C)CCCC1SC#N | -13.5 ± 0.7 | 99.7 ± 0.7 |

# CP(C)/C=C/C(O)Oc1ccccc1

| product | reaction energy (kcal/mol) | barrier (kcal/mol) |
|---|---|---|
| CP(C)/C=C/C=O.Oc1ccccc1 | 7.5 ± 1.0 | 46.1 ± 1.0 |
| CP(C)C=C=CO.O=C1C=CC=CC1 | 50.5 ± 1.0 | 70.5 ± 1.0 |